Loss of hydrogen bromide: 10 computed examples (gas phase, no zero-point energy; products apart; closed-shell steps only)

(barrier, reaction energy; kcal/mol)
CC/C(Br)=C(\CC)OP | Br.CC=C=C(CC)OP | 68.0 ± 0.6 | +30.7 ± 0.7
O=C(Br)CNO | Br.O=C1CNO1 | 34.0 ± 0.5 | +14.6 ± 0.5
BrC1=CSCC=C1 | Br.C1=CC=CSC=1 | 80.0 ± 2.2 | +49.4 ± 0.5
C=C(S)C(C)(Cl)Br | Br.C=C(S)C(=C)Cl | 47.2 ± 2.1 | +16.8 ± 0.5
C#C/C(=C(/N)Br)C(N)Br | Br.C#CC(=C=N)C(N)Br | 48.0 ± 0.7 | +29.7 ± 0.6
C#C/C(=C(/N)Br)C(N)Br | Br.C=C=C(C=N)C(=N)Br | 66.4 ± 0.7 | +15.8 ± 0.7
C=C1CC[C@@H](C)[C@](Br)(CC)C1 | Br.C=C1CCC(C)/C(=C/C)C1 | 44.8 ± 0.8 | +22.2 ± 0.8
CC[C@@H](S)[C@H](C)Br | Br.C/C=C(\S)CC | 54.0 ± 0.5 | +18.7 ± 0.5
CC(O)(Br)COCCl | Br.C/C(O)=C/OCCl | 43.7 ± 0.6 | +22.8 ± 0.6
CC[C@@]1(C)O[C@](C)(Br)C1=O | Br.C=C1OC(C)(CC)C1=O | 39.0 ± 0.7 | +20.9 ± 0.7